Easiest computed reactions found for ClC1=CCC1, by partner (gas phase, no zero-point energy; reactants and products apart; closed-shell steps only; from a machine-learned potential)

| partner | products | barrier (kcal/mol) | reaction energy (kcal/mol) |
|---|---|---|---|
| dimethylborane | CB(C)[C@H]1CC[C@@H]1Cl | 4.7 ± 0.6 | -37.1 ± 0.6 |
| nitrone | CN1C[C@H]2CC[C@@]2(Cl)O1 | 13.2 ± 0.6 | -38.9 ± 0.7 |
| formonitrile oxide | Cl[C@]12C=NO[C@H]1CC2 | 14.9 ± 0.6 | -50.4 ± 0.6 |
| hydroxyborane | OB[C@H]1CC[C@@H]1Cl | 17.7 ± 0.5 | -36.8 ± 0.5 |
| cyclopentadiene | Cl[C@]12CC[C@H]1[C@H]1C=C[C@@H]2C1 | 17.9 ± 0.7 | -32.1 ± 0.7 |
| 1,3-butadiene | Cl[C@]12CC=CC[C@H]1CC2 | 23.3 ± 0.7 | -48.0 ± 0.6 |
| imidazole | Cl[C@]12CC[C@H]1[C@H]1N=C[C@@H]2N1 | 27.1 ± 0.7 | -7.2 ± 0.7 |
| pyridine | Cl[C@]12CC[C@H]1[C@H]1C=C[C@@H]2C=N1 | 29.8 ± 0.8 | -10.8 ± 0.8 |
| hydrazine | Cl.NNC1=CCC1 | 32.1 ± 0.5 | -8.2 ± 0.5 |
| formic acid | O=COC1(Cl)CCC1 | 35.2 ± 0.6 | -19.1 ± 0.6 |
| aniline | N[C@@]12C=C[C@@H](C=C1)[C@]1(Cl)CC[C@H]21 | 35.2 ± 0.8 | -1.6 ± 0.9 |
| N,N-dimethylvinylamine | CN(C)CCC1(Cl)C=CC1 | 35.4 ± 2.1 | -19.4 ± 0.7 |
| hydrogen cyanide | N=CC1CC=C1Cl | 36.2 ± 0.5 | -9.1 ± 0.5 |
| hydroxylamine | ONC1(Cl)CCC1 | 48.0 ± 0.5 | -29.4 ± 0.5 |